Isomers by computed energy, kJ/mol (gas phase, electronic energies; best shapes found; from a machine-learned potential, ±3 kJ/mol)

isomer,energy
OC[C@H]1CCO[SiH2][C@@H](F)O1,0
OC[C@]1(O[C@H](F)[SiH3])CCO1,185
OCC[C@@]1(O[C@H](F)[SiH3])CO1,210

isomer,energy
N=CCC/C=C(\N)C(F)Br,0
C=C[C@](N)([C@@H](F)Br)[C@H]1CN1,82
C=C[C@@]([NH3+])([C-]1CN1)[C@@H](F)Br,377

isomer,energy
CC[C@H]1OCC[C@@]1(O)CBr,0
CCOC(CC)C(=O)CBr,30
CCOC(CC)/C(O)=C/Br,53

isomer,energy
C[C@]1(O)C[C@](N)(O)C(=O)N1,0
CC(=O)CC(N)(O)C(N)=O,23
C[C@]1(O)C[C@](O)(C(N)=O)N1,81
CC(=O)CC(N)(O)C(=N)O,89